[1,3] hydrogen shift, calculated (electronic energies, gas phase; closed-shell steps only; machine-learned potential, ±3 kJ/mol)

(barrier, reaction energy; kJ/mol)
CCC=C=C(N)O>>CC/C=C/C(=N)O  171  -127
CC/C(=C/F)C(=O)NC>>CCC(=C/F)/C(O)=N\C  197  63
CB(C)CC=O>>CB(C)/C=C\O  215  10
COP(=O)(CBr)OC>>COP(O)(=CBr)OC  262  173
CC(Br)(CCS)OCC=S>>CC(Br)(CCS)O/C=C/S  264  -2
CCC(C/C=C/N)NC>>CCC(C/[C-]=C/[NH3+])NC  317  300